Computed reactions and their energies (gas phase, electronic energies; products apart; closed-shell steps only)

{
 "reactant": "CSSCO",
 "reactions_kcal_mol": [
  {
   "product": "C=O.C[SH]=S",
   "reaction_energy": 40.8,
   "error": 0.4,
   "type": "loss of formaldehyde"
  },
  {
   "product": "C=O.CSS",
   "reaction_energy": 20.5,
   "error": 0.3,
   "type": "loss of formaldehyde"
  },
  {
   "product": "C=S.OCS",
   "reaction_energy": 32.6,
   "error": 0.3
  },
  {
   "product": "CS.OC=S",
   "reaction_energy": 14.0,
   "error": 0.4,
   "type": "loss of methanethiol"
  },
  {
   "product": "C=S.CSO",
   "reaction_energy": 40.7,
   "error": 0.4
  },
  {
   "product": "COCSS",
   "reaction_energy": 10.7,
   "error": 0.3
  },
  {
   "product": "C1OS1.CS",
   "reaction_energy": 50.7,
   "error": 0.4,
   "type": "loss of methanethiol"
  },
  {
   "product": "CSSC=O.[H][H]",
   "reaction_energy": 20.4,
   "error": 0.4,
   "type": "loss of hydrogen"
  }
 ]
}

---

{
 "reactant": "CSCSSCc1ccccc1",
 "reactions_kcal_mol": [
  {
   "product": "CSCSSC[C@@]12[C@H]3[C@@H]1C=C[C@H]32",
   "reaction_energy": 75.1,
   "error": 0.9
  }
 ]
}

---

{
 "reactant": "C=CCSSCCO",
 "reactions_kcal_mol": [
  {
   "product": "C=CCSSC=C.O",
   "reaction_energy": 13.3,
   "error": 0.6,
   "type": "loss of water"
  },
  {
   "product": "C=CCS.OCC=S",
   "reaction_energy": 28.1,
   "error": 0.6
  },
  {
   "product": "OC1CCCSSC1",
   "reaction_energy": -18.9,
   "error": 0.6
  },
  {
   "product": "C=CCSSC.C=O",
   "reaction_energy": 20.8,
   "error": 0.6,
   "type": "loss of formaldehyde"
  }
 ]
}

---

{
 "reactant": "CCSSCc1ccc(C(F)(F)F)cc1",
 "reactions_kcal_mol": [
  {
   "product": "CCS.FC(F)(F)c1ccc(C=S)cc1",
   "reaction_energy": 25.7,
   "error": 1.1
  },
  {
   "product": "CC=S.FC(F)(F)c1ccc(CS)cc1",
   "reaction_energy": 28.6,
   "error": 1.1
  },
  {
   "product": "CCSSC[C@@]12[C@H]3[C@@H]1C(C(F)(F)F)=C[C@H]32",
   "reaction_energy": 71.7,
   "error": 1.1
  },
  {
   "product": "CCSSCC1=C=CC(C(F)(F)F)=CC1",
   "reaction_energy": 74.7,
   "error": 1.1,
   "type": "[1,5] hydrogen shift"
  }
 ]
}

---

{
 "reactant": "N#CCSSCC(=O)O",
 "reactions_kcal_mol": [
  {
   "product": "OC1(O)CSSC=C=N1",
   "reaction_energy": 38.1,
   "error": 0.6
  },
  {
   "product": "N#CC=S.O=C(O)CS",
   "reaction_energy": 32.5,
   "error": 0.6
  },
  {
   "product": "N#CCSSC=C(O)O",
   "reaction_energy": 19.6,
   "error": 0.6,
   "type": "[1,3] hydrogen shift"
  },
  {
   "product": "N#CCSSC=C=O.O",
   "reaction_energy": 34.5,
   "error": 0.6,
   "type": "loss of water"
  },
  {
   "product": "CSSCC#N.O=C=O",
   "reaction_energy": -7.5,
   "error": 0.6,
   "type": "loss of carbon dioxide"
  }
 ]
}

---

{
 "reactant": "COc1ccc(CSSCBr)cc1",
 "reactions_kcal_mol": [
  {
   "product": "COc1ccc(C=S)cc1.SCBr",
   "reaction_energy": 24.4,
   "error": 0.9
  }
 ]
}